Calculated reaction energies (gas phase, no zero-point energy; reactants and products apart; closed-shell steps only; from a machine-learned potential)

From CN1N=C(CC#N)[SiH2]1

| product | reaction energy (kcal/mol) | kind |
|---|---|---|
| C=N[SiH2]C(=N)CC#N | -22.1 ± 0.6 |  |
| C[N+]1=NC(CC#N)[SiH-]1 | 17.0 ± 0.6 | [1,2] hydrogen shift |
| CN1NC(CC#N)=[SiH]1 | 26.8 ± 0.6 | [1,3] hydrogen shift |

---

From C#COC(F)=C=C(C)C#C

| product | reaction energy (kcal/mol) | kind |
|---|---|---|
| C#CC(C)(C#CF)C=C=O | -20.5 ± 0.7 | [3,3] sigmatropic shift |
| C#COC#CC(=C)C#C.F | 25.1 ± 0.7 | loss of hydrogen fluoride |

---

From C[C@H]1C2=CCCC[C@@]21C

| product | reaction energy (kcal/mol) | kind |
|---|---|---|
| C=C1CCCC=CC1C | -24.2 ± 0.4 |  |

---

From O=NC(=O)Cl.OC1NCCO1

| product | reaction energy (kcal/mol) | kind |
|---|---|---|
| O/N=C(\O)Cl.O=C1NCCO1 | -43.3 ± 0.8 |  |
| O/C(Cl)=N\O[C@H]1CO[C@H](O)N1 | -33.7 ± 0.8 | addition |

---

From CC1=NC(=O)C1(C)SC#N

| product | reaction energy (kcal/mol) | kind |
|---|---|---|
| C=C1C(=O)N=C1C.N=C=S | 17.8 ± 0.7 |  |
| CC#N.CC(=C=O)SC#N | 11.0 ± 0.7 | retro-[2+2] cycloaddition |
| C=C1N2C(=O)C12C.N=C=S | 51.1 ± 0.7 |  |
| C=C1NC(=O)C1(C)SC#N | -4.6 ± 0.7 | [1,3] hydrogen shift |
| C=C(SC#N)C(=O)/N=C\C | 0.1 ± 0.7 |  |

---

From CC/C=C/NO.COC(=O)OP1OO1

| product | reaction energy (kcal/mol) | kind |
|---|---|---|
| CC[C@H]1O[C@@H]1NO.COC(=O)OP=O | -50.0 ± 1.0 |  |
| C/C=C\[C@H](NO)[C@@](O)(OC)OP1OO1 | -0.8 ± 1.0 | addition |

---

From CS/C(S)=N\Cl.N=C1CCNO1

| product | reaction energy (kcal/mol) | kind |
|---|---|---|
| CS.N=C1CCN(/C(S)=N\Cl)O1 | 0.7 ± 0.9 |  |

---

From CS(=O)CO[P+](O)(O)O[B-](F)(F)F

| product | reaction energy (kcal/mol) | kind |
|---|---|---|
| [CH2-][S+](O)CO[P+](O)(O)O[B-](F)(F)F | 31.0 ± 0.9 | [1,3] hydrogen shift |
| [CH2-][S+]1COP(O)(O)([OH+][B-](F)(F)F)O1 | 50.4 ± 0.9 |  |
| C[S+](O)[CH-]O[P+](O)(O)O[B-](F)(F)F | 31.2 ± 0.9 | [1,3] hydrogen shift |

---

From ClC1=C(/N=N/CBr)C1

| product | reaction energy (kcal/mol) | kind |
|---|---|---|
| C=N/N=C1/CC1(Cl)Br | -18.9 ± 0.6 | [1,5] shift of a group |
| ClC1=C(N/N=C/Br)C1 | -7.9 ± 0.6 | [1,3] hydrogen shift |

---

From C[C@H]1C[C@H](N)C[C@@H]1N=N

| product | reaction energy (kcal/mol) | kind |
|---|---|---|
| C=CCC(N)C/C=N/N | 13.8 ± 0.6 |  |
| C[C@H]1C[C@H](N)C/C1=N\N | -8.8 ± 0.6 | [1,3] hydrogen shift |
| C[C@H]1C=CC[C@@H]1N=N.N | 14.0 ± 0.6 | loss of ammonia |
| CC(C)C(CC=N)N=N | 11.5 ± 0.6 |  |

---

From N/N=C1/C(O)=NC1P

| product | reaction energy (kcal/mol) | kind |
|---|---|---|
| NN=C=C(O)/N=C\P | 21.2 ± 0.6 | ring opening |
| N/N=C1/C(=O)NC1P | -12.7 ± 0.6 | [1,3] hydrogen shift |
| N/N=C\C(P)N=C=O | -19.5 ± 0.6 |  |

---

From CC1SNCC1=S

| product | reaction energy (kcal/mol) | kind |
|---|---|---|
| CC1[SH+]NC=C1[S-] | 45.5 ± 0.5 | hydrogen shift |
| C[C@H]1SN2C[C@]12S | 29.7 ± 0.5 |  |
| C=[NH+][S-].CC=C=S | 48.0 ± 0.5 | retro-[3+2] cycloaddition |